Calculated barriers for different R in [R]c1ccc[nH]1 with cyclopentadiene (addition) (electronic energies, gas phase; relative to separate molecules; closed-shell steps only; lowest routes found; ±1 kcal/mol)

R = methoxycarbonyl: C1=CCC=C1.COC(=O)c1ccc[nH]1 → COC(=O)c1cccn1C1CC=CC1

| R | barrier (kcal/mol) | reaction energy (kcal/mol) |
|---|---|---|
| trifluoromethyl | 62.9 | -16.7 |
| methoxycarbonyl | 69.6 | -14.5 |
| mercapto | 65.5 | -16.5 |
| fluoromethyl | 69.0 | -16.4 |
| allyl | 68.3 | -15.8 |